Lowest calculated barriers found (electronic energies, gas phase; reactants and products apart; closed-shell steps only)

product, reaction energy, barrier (kcal/mol)

**CCSN(O)C(C)(C)N**
CC(C)(N)N=O.CCS	+14.9 ± 0.6	50.0 ± 0.7
CC(C)=N.CCSNO	+17.8 ± 0.6	53.4 ± 0.6

**C=C=C(C(O)=S)C(C)O**
C#C/C(=C(/O)S)C(C)O	+11.0 ± 0.6	40.5 ± 0.6
CC#CC(C)O.O=C=S	-8.0 ± 0.6	44.7 ± 0.6
CC#CC(O)=S.CC=O	+15.7 ± 0.6	45.1 ± 0.6
CC1=C(C(O)=S)C(C)O1	-13.3 ± 0.6	70.5 ± 0.7

**N#CC1CCOCC1**
C=CC(C#N)CCO	+13.8 ± 0.6	80.2 ± 0.6
C=COCCC=C=N	+44.1 ± 0.6	85.5 ± 0.6
[C]1N[C@@H]2C[C@H]1CCO2	+40.6 ± 0.6	90.3 ± 0.6
CCC(C#N)CC=O	+1.9 ± 0.6	92.2 ± 2.1
N#CC1C[CH-][OH+]CC1	+82.3 ± 0.6	95.7 ± 0.6
C[C@@H]1OCC[C@H]1C#N	+0.4 ± 0.6	107.8 ± 0.6
[C-]#[N+]C1CCCOC1	+21.6 ± 0.6	107.8 ± 0.6
N=C1[C@H]2CCOC[C@@H]12	+41.9 ± 0.6	119.6 ± 0.6

**C=CCC(N)(Br)N=O**
Br.C=CCC(=N)N=O	+23.1 ± 2.1	29.4 ± 0.6
C=CCO/N=C(\N)Br	-5.6 ± 0.6	36.4 ± 0.6
N[C@@]1(N=O)C[C@H]1CBr	+3.3 ± 0.6	39.5 ± 2.1
C=CC.N=C(Br)N=O	+26.9 ± 0.6	57.3 ± 0.6
O=NC1(Br)CCCN1	-9.9 ± 0.6	80.4 ± 2.1

**CN1NC1=O.N=C=CC1CO1**
CN1N[C@@]1(O)[C@@H](C#N)[C@@H]1CO1	-40.8 ± 0.8	16.1 ± 0.8
CN1C(=N)OC(=N)[C@@H]1[C@@H]1CO1	-86.0 ± 0.8	24.8 ± 0.8
CN1N=C1O[C@@H](C=N)[C@@H]1CO1	-1.3 ± 0.8	52.6 ± 0.8

**C/N=c1/nccno1.C=NC1(S)CC1**
C=NC1(SC2C=NOC(NC)=N2)CC1	-30.2 ± 1.0	23.2 ± 1.0
CN1CN(C2(S)CC2)C2C=NOC1=N2	+14.6 ± 1.0	25.5 ± 1.0
C=NC1(CNC2(S)CC2)N=CC=NO1	-11.0 ± 1.0	35.8 ± 1.0

**C1OO[C@@H]2SC[C@H]12**
C=O.O=CC1CS1	-33.4 ± 0.5	30.1 ± 2.1
O=CCCSC=O	-67.4 ± 0.5	34.8 ± 2.1
O=CC1COSC1	-47.3 ± 0.5	36.0 ± 2.1
C1=COOC1.C=S	+35.2 ± 0.5	56.3 ± 2.1
C=CCOOC=S	+15.9 ± 0.5	69.7 ± 2.1

**CCC(C)(N)OC#CF**
C/C=C(/C)N.O=C=CF	-14.0 ± 0.7	21.4 ± 0.6
C=C(N)CC.O=C=CF	-12.8 ± 0.6	21.7 ± 0.6

**NC1=C[C@@H]2[C@@]1(F)[C@]2(O)S**
NC1=C(F)C(O)(S)C=C1	-40.9 ± 0.6	23.2 ± 2.2
NC1=C(F)C(C(O)=S)C1	-38.8 ± 0.6	24.7 ± 0.6
NC1=C[C@H]2C(=O)[C@@]12F.S	+18.7 ± 0.6	50.5 ± 0.6
NC1=CCC1(F)C(=O)S	-41.6 ± 0.6	51.6 ± 0.6

**CC1(S)C=CCO1**
Cc1ccco1.S	0.0 ± 0.5	35.6 ± 0.5
CC(=S)/C=C\CO	+8.2 ± 0.5	36.6 ± 0.5
C=CC(S)C(C)=O	-1.5 ± 0.5	54.7 ± 0.5
C[C@@]12OCC[C@@H]1S2	-5.8 ± 0.5	57.2 ± 0.6
C.Sc1ccco1	+3.7 ± 0.5	72.4 ± 0.5
C=CCOC(C)=S	+3.9 ± 0.5	79.9 ± 0.5

**CC(C#N)CN.CN1CSC1O**
C[C@@H](CN)C(=N)O[C@@H]1SCN1C	-1.8 ± 0.8	54.5 ± 0.8
C[C@@H](CN)C(=N)O[C@H]1SCN1C	-4.5 ± 0.8	54.9 ± 0.8

**C/N=C1/[C@H]2C[C@@H]12.C1=CSNC1**
C=N[C@]1([C@@H]2CCNS2)[C@@H]2C[C@@H]21	-28.8 ± 0.8	35.5 ± 0.8
CN[C@@]1([C@@H]2C=CNS2)[C@@H]2C[C@@H]21	-22.6 ± 0.8	39.1 ± 0.8
C=N[C@]1([C@H]2CNSC2)[C@@H]2C[C@@H]21	-27.5 ± 0.8	39.9 ± 0.8